Substituent effects on [R]C1CO1 with phosphine, calculated (gas phase, electronic energies; relative to separate molecules; closed-shell steps only; lowest routes found)

R = difluoromethyl: FC(F)C1CO1.P → CC(OP)C(F)F

| R | barrier (kcal/mol) | reaction energy (kcal/mol) |
|---|---|---|
| chloro | 63.8 ± 2.0 | -46.3 ± 0.3 |
| difluoromethyl | 64.3 ± 2.1 | -43.3 ± 0.5 |
| cyclopropyl | 65.2 ± 2.1 | -43.2 ± 0.5 |
| isopropyl | 65.3 ± 2.1 | -42.9 ± 0.5 |
| cyano | 67.5 ± 2.0 | -45.4 ± 0.4 |